Calculated reactions (gas phase, no zero-point energy; relative to separate molecules; machine-learned potential)

**CC(=O)OC(CC1CC1)c1ccc(F)cc1**

| product | barrier (kJ/mol) |
|---|---|
| CC(=O)OC1C=C(F)C=C/C1=C\CC1CC1 | 227 ± 5 |


**COC(=O)C(C[SiH3])OC(C)=O**

| product | barrier (kJ/mol) |
|---|---|
| COC(=O)[C@@H]1C[SiH2]O[C@@H](C)O1 | 186 ± 3 |
| CC(=O)O.COC(=O)/C=C\[SiH3] | 209 ± 3 |
| CO[C@@H]1O[SiH2]C[C@H]1OC(C)=O | 211 ± 3 |
| C=C(O)OC(C[SiH3])C(=O)OC | 317 ± 3 |
| CO/C(O)=C(/C[SiH3])OC(C)=O | 318 ± 3 |
| C=C=O.COC(=O)C(O)C[SiH3] | 329 ± 3 |
| C=[SiH2].CO/C(O)=C\OC(C)=O | 376 ± 3 |
| C=O.CC(=O)OC([C]O)C[SiH3] | 446 ± 3 |


**CCN(C)C(S)C(=O)S**

| product | barrier (kJ/mol) |
|---|---|
| CC[NH+](C)C([S-])C(=O)S | 107 ± 3 |
| CCN(C)C(S)C(O)=S | 142 ± 3 |
| CC/[N+](C)=C/C([O-])=S.S | 188 ± 3 |
| CCN(C)/C(S)=C(\O)S | 304 ± 3 |
| CN1CCC(=O)C1S.S | 313 ± 3 |


**CC[C@@]1(Cl)C(=O)N[C@@H]2C[C@@H]21**

| product | barrier (kJ/mol) |
|---|---|
| CC[C@@]1(Cl)C(O)=N[C@@H]2C[C@@H]21 | 221 ± 3 |
| C=C1CC(Cl)(CC)C(=O)N1 | 289 ± 9 |
| C=C1CNC(=O)C1(Cl)CC | 301 ± 9 |
| CC[C@@]1(Cl)C(=O)N=C[C@@H]1C | 357 ± 3 |
| CCC(Cl)(C(=N)O)C1C=C1 | 371 ± 3 |
| CC[C@H](Cl)[C@H]1C[C@H]1N=C=O | 430 ± 3 |
| CCC1(Cl)CCC=NC1=O | 445 ± 3 |


**O=COCCB(O)O**

| product | barrier (kJ/mol) |
|---|---|
| C=C.O=COB(O)O | 123 ± 2 |
| C=CB(O)O.O=CO | 200 ± 2 |


**C[BH-]1[O+]=C(C)C(=O)C1(C)O**

| product | barrier (kJ/mol) |
|---|---|
| CB1O[C@@H](C)C(=O)[C@@]1(C)O | 119 ± 3 |
| C[BH-]1OC(C)[O+]=C1C.[C-]#[O+] | 242 ± 3 |
| CB1O[C@@H](C)C(=O)[C@]1(C)O | 247 ± 3 |
| C=C1[OH+][BH-](C)C(C)(O)C1=O | 328 ± 3 |
| C[BH2-]/[O+]=C(/C)C(=O)C(C)=O | 329 ± 9 |


**C/N=C(/C(C)=N)C1CC1**

| product | barrier (kJ/mol) |
|---|---|
| C=C([NH-])/C(=[NH+]/C)C1CC1 | 199 ± 3 |
| C=N/C(=C/CC)C(C)=N | 254 ± 3 |
| C.C/N=C(/C#N)C1CC1 | 415 ± 3 |


**CC1C=C1P.CC1OC=C1O**

| product | barrier (kJ/mol) |
|---|---|
| C[C@@H]1C[C@@]1(P)[C@H]1O[C@H](C)C1=O | 36 ± 3 |
| C[C@@H]1[C@H](P)[C@H]1[C@@H]1O[C@@H](C)C1=O | 44 ± 3 |